Computed reactions and their energies (gas phase, no zero-point energy; reactants and products apart; closed-shell steps only; from a machine-learned potential)

reactant: ClCC[C:1](C1CO1)([OH:2])[OH:3]
product: ClCC[C:1](C1CO1)=[O:2].[OH2:3]
bonds: broken C1-O3, O2-H4; formed O3-H4
reaction energy: +35 ± 3 kJ/mol

reactant: OC(O)(CCCl)[CH:1]1[CH2:2][O:3]1
product: OC(O)(CCCl)[CH2:1][CH:2]=[O:3]
bonds: broken C1-O3, C2-H4; formed C1-H4
reaction energy: -100 ± 3 kJ/mol

reactant: OC(O)(C1CO1)[CH2:1][CH2:2][Cl:3]
product: OC(O)(C1CO1)[CH:1]=[CH2:2].[ClH:3]
bonds: broken C1-H4, C2-Cl3; formed Cl3-H4
reaction energy: +88 ± 3 kJ/mol

reactant: OC(O)(CCCl)[CH:1]1[CH2:2][O:3]1
product: OC(O)(CCCl)[C:1]([CH3:2])=[O:3]
bonds: broken C1-H4, C2-O3; formed C2-H4
reaction energy: -121 ± 3 kJ/mol

reactant: O[C:1](CCCl)([OH:2])[CH:3]1CO1
product: O/[C:1](CCCl)=[C:3]1/CO1.[OH2:2]
bonds: broken C1-O2, C3-H4; formed O2-H4
reaction energy: +122 ± 3 kJ/mol

reactant: C[CH:1]([CH3:2])[O:3]C(F)=[S:4]
product: C[CH:1]=[CH2:2].FC(=[O:3])[SH:4]
bonds: broken C1-O3, C2-H5; formed S4-H5
reaction energy: +51 ± 2 kJ/mol

reactant: C[CH:1](C)[O:2]C(F)=[S:3]
product: C[CH:1](C)[S:3]C(F)=[O:2]
bonds: broken C1-O2; formed C1-S3
reaction energy: -64 ± 2 kJ/mol

reactant: C[CH:1](C)[O:2][C:3](=S)[F:4]
product: C[CH:1](C)[F:4].S=[C:3]=[O:2]
bonds: broken C1-O2, C3-F4; formed C1-F4
reaction energy: -63 ± 2 kJ/mol

reactant: C[CH:1](C)[O:2][C:3](F)=S
product: C[C:1](C)=[O:2].F[CH:3]=S
bonds: broken C1-H4, O2-C3; formed C3-H4
reaction energy: +82 ± 2 kJ/mol

reactant: CC(O[C:2](F)=[S:3])[CH3:1]
product: C[C@H]1O[C@@:2](F)([SH:3])[CH2:1]1
bonds: broken C1-H4; formed C1-C2, S3-H4
reaction energy: +60 ± 2 kJ/mol

reactant: C#COC(=C=[N:1][CH3:2])/C(C)=[CH:3]/P
product: C#CO/C(C#[N:1])=C(\C)[CH:3](P)[CH3:2]
bonds: broken N1-C2; formed C2-C3
reaction energy: -131 ± 3 kJ/mol

reactant: C#COC(/C(C)=[CH:3]/P)=[C:1]=N[CH3:2]
product: C#CO/C(=C(\C)[CH2:3]P)[C:1]1=N[CH2:2]1
bonds: broken C2-H4; formed C1-C2, C3-H4
reaction energy: +16 ± 3 kJ/mol

reactant: C#COC(/C(C)=C/P)=[C:1]=N[CH3:2]
product: C#COC(/C(C)=C/P)=[CH:1]/N=[CH2:2]
bonds: broken C2-H3; formed C1-H3
reaction energy: -48 ± 3 kJ/mol

reactant: CC(=O)OC[C:1](O)([OH:2])[O:3]c1cccc[cH:4]1
product: C1=CC(=[O:3])[CH2:4]C=C1.CC(=O)OC[C:1](O)=[O:2]
bonds: broken C1-O3, O2-H5; formed C4-H5
reaction energy: +75 ± 3 kJ/mol

reactant: CC(=O)OC[C:1](O)([OH:2])[O:3]c1ccccc1
product: CC(=O)OC[C:1](O)=[O:2].c1ccc([OH:3])cc1
bonds: broken C1-O3, O2-H4; formed O3-H4
reaction energy: -3 ± 3 kJ/mol

reactant: CC(=O)OC[C:1](Oc1ccccc1)([OH:2])[OH:3]
product: CC(=O)OC[C:1](Oc1ccccc1)=[O:3].[OH2:2]
bonds: broken C1-O2, O3-H4; formed O2-H4
reaction energy: +7 ± 3 kJ/mol

reactant: Cl[NH:3][CH:2]1CC(=[CH2:1])[O:4]1
product: Cl/[N:3]=[CH:2]/CC([CH3:1])=[O:4]
bonds: broken C2-O4, N3-H5; formed C1-H5
reaction energy: -106 ± 2 kJ/mol

reactant: C=[C:1]1[CH2:2][CH:3](NCl)[O:4]1
product: C=[C:1]=[O:4].ClN[CH:3]=[CH2:2]
bonds: broken C1-C2, C3-O4
reaction energy: +51 ± 2 kJ/mol

reactant: C=C1C[CH:1]([NH:2][Cl:3])[O:4]1
product: C=C1C[CH:1]([Cl:3])[NH:2][O:4]1
bonds: broken C1-O4, N2-Cl3; formed C1-Cl3, N2-O4
reaction energy: -28 ± 2 kJ/mol

reactant: C=C1O[CH:2]([NH:3][Cl:4])[CH2:1]1
product: C=C1O[CH:2]([Cl:4])[NH:3][CH2:1]1
bonds: broken C1-C2, N3-Cl4; formed C1-N3, C2-Cl4
reaction energy: -153 ± 2 kJ/mol

reactant: Cl[NH:4][CH:3]1OC(=[CH2:1])[CH2:2]1
product: Cl/[N:4]=[CH:3]/OC([CH3:1])=[CH2:2]
bonds: broken C2-C3, N4-H5; formed C1-H5
reaction energy: -38 ± 2 kJ/mol

reactant: CC1=C(C)C([O:1][N:2](C)[OH:3])C1
product: CC1=C(C)C([OH:1])C1.C[N:2]=[O:3]
bonds: broken O1-N2, O3-H4; formed O1-H4
reaction energy: -17 ± 3 kJ/mol

reactant: CC1=C(C)C(O[N:1]([CH3:2])[OH:3])C1
product: CC1=C(C)C(O[N:1]=[CH2:2])C1.[OH2:3]
bonds: broken N1-O3, C2-H4; formed O3-H4
reaction energy: -89 ± 3 kJ/mol

reactant: CC1=[C:1](C)[CH:2]([O:3][N:4](C)O)C1
product: C/C(C[CH:2]=[O:3])=[C:1](\C)[N:4](C)O
bonds: broken C1-C2, O3-N4; formed C1-N4
reaction energy: -163 ± 3 kJ/mol

reactant: CC1=[C:1](C)C[CH:2]1[O:3][N:4](C)[OH:5]
product: CC1=[CH:2]C[C:1]1(C)[OH:5].C[N:4]=[O:3]
bonds: broken C2-O3, N4-O5; formed C1-O5
reaction energy: -16 ± 3 kJ/mol

reactant: C[O:1][C:2](C)(O)[OH:3]
product: C[C:2](O)=[O:3].C[OH:1]
bonds: broken O1-C2, O3-H4; formed O1-H4
reaction energy: -1 ± 1 kJ/mol

reactant: CO[C:1](C)([OH:2])[OH:3]
product: CO[C:1](C)=[O:2].[OH2:3]
bonds: broken C1-O3, O2-H4; formed O3-H4
reaction energy: -18 ± 1 kJ/mol

reactant: C[O:2][C:1](O)(O)[CH3:3]
product: C[OH:2].O[C:1](O)=[CH2:3]
bonds: broken C1-O2, C3-H4; formed O2-H4
reaction energy: +112 ± 1 kJ/mol

reactant: CO[C:1](O)([CH3:2])[OH:3]
product: CO[C:1](O)=[CH2:2].[OH2:3]
bonds: broken C1-O3, C2-H4; formed O3-H4
reaction energy: +91 ± 1 kJ/mol

reactant: CO[C:1](O)([OH:2])[CH3:3]
product: CO[C:1](O)=[O:2].[CH4:3]
bonds: broken C1-C3, O2-H4; formed C3-H4
reaction energy: -34 ± 1 kJ/mol

reactant: CC(C=O)C=[NH:1].Cl[C:2]#C[N:3]1[CH2:4][O:5]1
product: CC(C=O)/C=[NH+:1]/[C-:2](Cl)C#[N:3].[CH2:4]=[O:5]
bonds: broken N3-C4, N3-O5; formed N1-C2
reaction energy: -295 ± 4 kJ/mol

reactant: Cc1ccc(C[C:1](c2ccco2)([OH:2])[OH:3])cc1
product: Cc1ccc(C[C:1](c2ccco2)=[O:2])cc1.[OH2:3]
bonds: broken C1-O3, O2-H4; formed O3-H4
reaction energy: +25 ± 3 kJ/mol

reactant: C[SiH2][C@](C)(N)[O:1][C@H:2](Br)[OH:3]
product: Br[CH:2]=[O:3].C[SiH2]C(C)(N)[OH:1]
bonds: broken O1-C2, O3-H4; formed O1-H4
reaction energy: +34 ± 3 kJ/mol

reactant: CS(=O)[C:1](C)([OH:2])[OH:3]
product: CS(=O)[C:1](C)=[O:2].[OH2:3]
bonds: broken C1-O3, O2-H4; formed O3-H4
reaction energy: +52 ± 2 kJ/mol

reactant: CC(O)(O)S([CH3:1])=[O:2]
product: CC(O)(O)[S+]([CH2-:1])[OH:2]
bonds: broken C1-H3; formed O2-H3
reaction energy: +115 ± 2 kJ/mol

reactant: C[N:1](P(Cl)CN)[CH2:2][OH:3]
product: C[NH:1]P(Cl)CN.[CH2:2]=[O:3]
bonds: broken N1-C2, O3-H4; formed N1-H4
reaction energy: +74 ± 2 kJ/mol

reactant: CN(CO)[P:1]([Cl:2])[CH2:3]N
product: CN(CO)/[P:1]=[CH:3]/N.[ClH:2]
bonds: broken P1-Cl2, C3-H4; formed Cl2-H4
reaction energy: +171 ± 2 kJ/mol

reactant: C[N:1](CO)[P:2](Cl)[CH2:3]N
product: C[NH:1]CO.N/[CH:3]=[P:2]/Cl
bonds: broken N1-P2, C3-H4; formed N1-H4
reaction energy: +134 ± 2 kJ/mol

reactant: C[N:1](CO)[P:2](Cl)[CH2:3][NH2:4]
product: C[N:1](CO)[CH2:3][P:2](Cl)[NH2:4]
bonds: broken N1-P2, C3-N4; formed N1-C3, P2-N4
reaction energy: -7 ± 2 kJ/mol